Calculated relative energies of isomers, kJ/mol (electronic energies, gas phase; best shapes found; machine-learned potential, ±3 kJ/mol)

| isomer | energy |
|---|---|
| Nc1ccc(/C=N\COC(F)(F)F)cc1 | 0 |
| Nc1ccc(C2CN2OC(F)(F)F)cc1 | 173 |
| NC1=CC/C(=C\C=N\OC(F)(F)F)C=C1 | 193 |

| isomer | energy |
|---|---|
| CCCCC(N)(C=O)CN | 0 |
| CCCC[C@]1(CN)N[C@@H]1O | 76 |
| CCCC[C@]1([NH3+])CN[C@@H]1[O-] | 247 |

| isomer | energy |
|---|---|
| C/C(=N/c1cccs1)C(C)C | 0 |
| C=C(/N=C1\CC=CS1)C(C)C | 62 |
| CC(C)/C=C/N=C1\CC=CS1 | 62 |
| CC(C)=CC/N=C1/CC=CS1 | 64 |
| CC(C)C1CN1c1cccs1 | 79 |
| CC(C)C1CN1C=C=CC=S | 268 |

| isomer | energy |
|---|---|
| C=C(O)/C(C)=N\C(O)=S | 0 |
| C=C1OC1(C)NC(=O)S | 62 |
| C=C1OC1(C)/N=C(/O)S | 115 |

| isomer | energy |
|---|---|
| CC(=N)C(N)CC#N | 0 |
| C[C@H]1[C@@H](N)CC2=NN21 | 267 |
| CCN1N=C1CC=N | 277 |

| isomer | energy |
|---|---|
| C[C@H]1NC[C@@H](S)N[C@]1(C)F | 0 |
| C=C(F)[C@@H](C)NC[C@H](N)S | 109 |
| C[C@H]1[NH2+]C[C-](S)N[C@]1(C)F | 266 |
| C[C@H]1N[CH-][C@@H](S)[NH2+][C@]1(C)F | 335 |
| C[C-]1NC[C@@H](S)[NH2+][C@]1(C)F | 349 |